Computed reactant, transition state and product (electronic energies, gas phase; from a machine-learned potential, ±0.02 eV)

CC(C)COB(O)O → C=C(C)C.OB(O)O

Reactant (Å):
C -0.056 0.128 0.588
O -0.512 -1.215 0.536
B -0.239 -2.093 1.552
O -0.699 -3.371 1.453
O 0.474 -1.787 2.674
C -0.325 0.812 -0.739
C 0.436 0.125 -1.864
C 0.051 2.283 -0.637
H 1.023 0.153 0.786
H -0.568 0.662 1.394
H -1.189 -3.500 0.643
H 0.777 -0.880 2.708
H -1.397 0.729 -0.934
H 1.512 0.200 -1.693
H 0.216 0.594 -2.822
H 0.175 -0.929 -1.928
H -0.520 2.792 0.139
H 1.112 2.395 -0.404
H -0.134 2.792 -1.582

Transition state (Å), 3.09 eV above it:
C 1.114 0.017 0.457
O -0.402 -1.371 0.541
B -1.255 -1.674 1.553
O -2.619 -1.729 1.390
O -0.823 -1.928 2.836
C 0.543 0.635 -0.664
C 1.133 0.361 -2.029
C -0.162 1.962 -0.490
H 1.860 -0.755 0.355
H 0.929 0.390 1.454
H -2.856 -1.557 0.479
H 0.132 -1.963 2.872
H -0.280 -0.304 -0.377
H 1.912 1.088 -2.268
H 0.369 0.436 -2.801
H 1.567 -0.636 -2.081
H -0.612 2.046 0.498
H 0.536 2.791 -0.621
H -0.950 2.078 -1.232

Product (Å), at 0.25 eV:
C 1.561 -0.082 0.926
O -1.425 -1.256 -0.622
B -2.090 -1.435 0.568
O -3.380 -1.866 0.544
O -1.538 -1.204 1.795
C 1.173 0.670 -0.110
C 1.524 0.315 -1.525
C 0.364 1.919 0.068
H 2.151 -0.977 0.782
H 1.331 0.211 1.943
H -3.684 -2.004 -0.354
H -0.632 -0.895 1.742
H -0.523 -0.955 -0.496
H 2.136 1.104 -1.966
H 0.627 0.234 -2.142
H 2.074 -0.622 -1.582
H 0.135 2.107 1.116
H 0.903 2.778 -0.332
H -0.575 1.848 -0.484

Bond lengths, start to saddle to product (Å; atoms in order): C1–O2 1.42, 2.06, 3.56; C6–H13 1.09, 1.28, 2.38; O2–H13 2.59, 1.41, 0.96


N/C=C1/CCBCCS1 → C=CBCCC(=S)CN

Reactant (Å):
N 3.084 0.045 -0.563
C 2.173 -0.536 0.301
C 0.896 -0.849 0.017
C -0.051 -1.349 1.064
C -1.078 -0.317 1.553
B -2.027 0.479 0.596
C -1.814 0.985 -0.870
C -0.452 0.969 -1.549
S 0.313 -0.673 -1.639
H 2.809 -0.016 -1.533
H 4.043 -0.211 -0.406
H 2.539 -0.686 1.311
H -0.586 -2.217 0.671
H 0.529 -1.700 1.922
H -1.668 -0.759 2.360
H -0.530 0.512 2.037
H -3.078 0.808 1.073
H -2.241 1.993 -0.943
H -2.511 0.362 -1.452
H 0.255 1.630 -1.047
H -0.531 1.299 -2.586

Transition state (Å), 1.92 eV above it:
N -1.412 2.186 0.076
C -1.219 0.872 0.540
C -1.242 -0.263 -0.311
C -0.899 -1.572 0.341
C 0.656 -1.796 0.413
B 1.396 -0.486 0.896
C 1.547 0.659 -0.101
C 1.354 0.471 -1.482
S -0.895 0.000 -1.926
H -1.567 2.209 -0.923
H -2.116 2.689 0.586
H -1.478 0.722 1.583
H -1.313 -1.592 1.351
H -1.346 -2.388 -0.223
H 0.825 -2.644 1.076
H 0.982 -2.094 -0.586
H 1.677 -0.314 2.045
H 1.818 1.663 0.209
H 0.095 0.719 0.545
H 1.544 -0.505 -1.903
H 1.496 1.302 -2.159

Product (Å), at 0.82 eV:
N -1.785 2.147 0.057
C -1.509 0.883 0.692
C -1.446 -0.363 -0.165
C -0.872 -1.570 0.524
C 0.641 -1.667 0.206
B 1.460 -0.443 0.748
C 2.206 0.564 -0.154
C 2.011 0.620 -1.484
S -1.904 -0.390 -1.720
H -1.025 2.377 -0.572
H -2.600 2.052 -0.537
H -2.267 0.685 1.457
H -1.014 -1.479 1.604
H -1.378 -2.466 0.174
H 1.020 -2.559 0.714
H 0.750 -1.834 -0.867
H 1.474 -0.274 1.934
H 2.869 1.306 0.282
H -0.567 0.961 1.247
H 1.349 -0.075 -1.985
H 2.488 1.365 -2.108

Changing bonds at start, saddle and product (Å; atoms numbered as listed): C7–H19 1.10, 1.59, 3.13; C8–S9 1.81, 2.34, 4.05; C2–H19 5.08, 1.32, 1.10


O=C1COC=C1Cl → O=C/C(Cl)=C1\CO1 ([1,5] shift of a group)

Reactant (Å):
O -0.134 -2.006 -1.051
C -0.053 -0.933 -0.503
C 0.889 -0.572 0.638
O 0.627 0.806 0.959
C -0.345 1.226 0.125
C -0.795 0.303 -0.744
Cl -2.006 0.502 -1.922
H 0.694 -1.181 1.517
H 1.928 -0.670 0.335
H -0.652 2.252 0.248

Transition state (Å), 2.22 eV above it:
O 0.067 -2.027 -0.849
C -0.096 -0.811 -0.495
C 0.913 -0.974 0.489
O 0.563 1.159 1.044
C -0.326 1.362 0.204
C -0.774 0.344 -0.704
Cl -2.001 0.617 -1.866
H 0.656 -1.414 1.440
H 1.948 -0.880 0.203
H -0.797 2.350 0.139

Product (Å), at 1.60 eV:
O 0.073 -1.896 -0.785
C -0.004 -0.648 -0.328
C 0.965 -1.456 0.334
O 0.409 1.739 1.133
C -0.415 1.685 0.250
C -0.678 0.477 -0.547
Cl -1.888 0.560 -1.772
H 0.723 -1.909 1.283
H 2.005 -1.380 0.056
H -1.036 2.554 -0.023

Changing bonds at start, saddle and product (Å; atoms numbered as listed): C3–O4 1.44, 2.23, 3.34; O1–C3 2.44, 1.90, 1.50